Computed barriers and reaction energies (gas phase, electronic energies; products apart; ±3 kJ/mol)

CC(CO)(C[N:2]=[CH2:1])C[NH2:3]>>CC1(CO)C[NH:2][CH2:1][NH:3]C1
broken N3-H4; formed C1-N3, N2-H4
activation energy 220 kJ/mol, ΔE -37 kJ/mol

CC(CN)(C[N:2]=[CH2:1])C[OH:3]>>CC1(CN)C[NH:2][CH2:1][O:3]C1
broken O3-H4; formed C1-O3, N2-H4
activation energy 242 kJ/mol, ΔE -38 kJ/mol

NC[C:3](CO)([CH2:2]N=[CH2:1])[CH3:4]>>N([CH3:1])=[CH2:2].NC[C:3](CO)=[CH2:4]
broken C2-C3, C4-H5; formed C1-H5
activation energy 244 kJ/mol, ΔE +112 kJ/mol

CC(CN)(C[N:2]=[CH2:1])C[OH:3]>>CC1(CN)C[N:2]([CH3:1])[O:3]C1
broken O3-H4; formed C1-H4, N2-O3
activation energy 345 kJ/mol, ΔE +110 kJ/mol

C=NC[C:1](C)(CN)[CH2:2][OH:3]>>C=NC[CH:1](C)CN.[CH2:2]=[O:3]
broken C1-C2, O3-H4; formed C1-H4
activation energy 402 kJ/mol, ΔE +97 kJ/mol

C=NC[C:1](C)(CO)[CH2:2][NH2:3]>>C=NC[CH:1](C)CO.[CH2:2]=[NH:3]
broken C1-C2, N3-H4; formed C1-H4
activation energy 450 kJ/mol, ΔE +105 kJ/mol